Retro-[2+2] cycloaddition, calculated reaction energy and barrier (gas phase, electronic energies; products apart; closed-shell steps only)

reaction energy, barrier in kJ/mol
NC1(C[SiH3])CON1>>C=O.N=C(N)C[SiH3]  -157 ± 2  162 ± 9
O=C=C=NC1(CS)CNN1>>C=N.N=C(CS)N=C=C=O  -46 ± 3  198 ± 9
O=NC1=NOC1=O>>N#CN=O.O=C=O  -254 ± 9  85 ± 9
CC(C)(C)[C@H]1O[C@@H](N)N1CCl>>CC(C)(C)/C=N/CCl.NC=O  -7 ± 3  172 ± 3
CC1C[SiH2]N1C>>C=CC.CN=[SiH2]  +205 ± 2  248 ± 2
CC(C)(N)C1CON1>>C=O.CC(C)(N)C=N  -114 ± 2  159 ± 9
CC(C)OC1COC1=S>>C=COC(C)C.O=C=S  -94 ± 3  181 ± 3
CC1=C(P)C(C)(C(C)C)O1>>CC#CP.CC(=O)C(C)C  +72 ± 3  295 ± 3
CC[C@]1(C)CS[C@@H]1N>>C=C(C)CC.NC=S  +45 ± 2  234 ± 2
CC[C@]1(C)CS[C@@H]1N>>C=S.CC/C(C)=C\N  +124 ± 2  176 ± 2